Loss of nitrogen: 7 computed examples (gas phase, electronic energies; closed-shell steps only; from a machine-learned potential)

barrier in kcal/mol
- N=NC1(C#CN)CCC1 → N#N.NC=C=C1CCC1: 10.9 ± 0.6
- N=NC(O)=C=C(F)C1CO1 → N#N.OC#C[C@@H](F)[C@H]1CO1: 20.7 ± 0.7
- C#C/N=N\C(N)C=C → C#CC/C=C/N.N#N: 28.3 ± 0.6
- C/N=C(\F)N=N → CN[C]F.N#N: 28.5 ± 0.4
- C[C@@]12N[C@H](N=N)[C@@H]1S2 → CC(=S)/C=C\N.N#N: 30.9 ± 0.6
- NSC1CN=NS1 → N#N.NSC1CS1: 41.0 ± 2.1
- C[C@H]1C[C@@H](N=N)C1 → CC1CCC1.N#N: 60.7 ± 2.1